Isomers by computed energy, kcal/mol (gas phase, no zero-point energy; best shapes found; from a machine-learned potential, ±0.8 kcal/mol)

C=C1COB(CO)CN=C1O < OCC1=CC(O)BCN=C1O < OC1=NC[BH-]([OH2+])C=CC12CO2 < OCC1=C(O)N=CBC(O)C1 < O[C@]12NCB[C@H](C[C@@]13CO3)O2 < OC1=NCB[C@@H](O)C[C@@]12CO2 < COC1=C(O)N=CBC(O)C1 < OC1=[BH-]C[NH+]=C(O)C2(CO2)C1
0.0, 34.6, 44.0, 47.6, 50.3, 50.9, 58.0, 84.9

C/C(O)=C(/C=O)N=N < CC(=O)/C(=C\O)N=N < C=C(O)/C(=C\O)N=N
0.0, 0.8, 19.3